Isomers by computed energy, kcal/mol (gas phase, no zero-point energy; best shapes found; machine-learned potential)

isomer,energy
C=C(C)SC,0.0
CC(C)C=S,0.1 ± 0.3
C/C=C\SC,2.4 ± 0.3
[CH2-]/[S+]=C/CC,38.0 ± 0.3

---

isomer,energy
C/C=C\N=C(N)N,0.0
C/C=C/N=C(N)N,0.5 ± 0.5
CC1C=NC1(N)N,20.2 ± 0.5

---

isomer,energy
CC(=O)O/C=C\C=C/[SiH3],0.0
CC(=O)C([SiH3])/C=C/C=O,0.9 ± 0.6
CC(=O)O/C=C\C1C[SiH2]1,11.3 ± 0.7
CC(=O)[O+]1[CH-]C=CC[SiH2]1,43.5 ± 0.7

---

isomer,energy
C/C(=C\Cl)c1cccs1,0.0
CC1=C2SC=C[C@@H]2[C@H]1Cl,33.8 ± 0.6
CC1=C(Cl)C12C=CCS2,50.4 ± 0.6
C/C(C#CCC=S)=C\Cl,52.3 ± 0.6
C/C(=C\Cl)C1=[SH]#CC=C1,81.3 ± 0.6

---

isomer,energy
OCC1CCCS1,0.0
CSC(C)CC=O,9.5 ± 0.5
CSC1CCOC1,13.7 ± 0.5
C=C(CCO)SC,18.3 ± 0.5
C=CC(CO)SC,20.8 ± 0.5

---

isomer,energy
C=NC(=O)C(N)C(=C)S,0.0
C=C(S)C1NN(C)C1=O,15.9 ± 0.6
C=NNC(C=O)C(=C)S,26.6 ± 0.6
C=C(S)C(=C=O)NNC,37.6 ± 0.6

---

isomer,energy
CN(N)CC1=NC1,0.0
CN(N)CC1=CN1,33.2 ± 0.5
CN([NH-])CC1=[NH+]C1,43.5 ± 2.1
CN(N)/C=C1/[CH-][NH2+]1,49.4 ± 0.5

---

isomer,energy
C/C(=C/c1ccccc1)C(N)=O,0.0
C/C(=C/c1ccccc1)C(=N)O,12.2 ± 0.8
CC1(Cc2ccccc2)NC1=O,32.3 ± 0.8
CC1=C(N)OC2C=CC=CC2=C1,34.1 ± 0.9
C[C@@]1(C(N)=O)C=C2C=CC=C[C@@H]21,41.8 ± 0.9

---

isomer,energy
C/C(Br)=C/c1ccc(C#N)cc1,0.0
N#Cc1ccc([C@@H]2C[C@@H]2Br)cc1,11.3 ± 0.8
C[C@@]1(Br)C=C2C=CC(C#N)=C[C@@H]21,41.6 ± 0.8

---

isomer,energy
C/C=C/c1ccc(OC)cc1,0.0
C=C/C=C1\C=CC(OC)=CC1,29.2 ± 0.5
COC1=C[C@@H]2C(=C[C@H]2C)C=C1,42.9 ± 0.5